Isomers, calculated energies in kcal/mol (gas phase, electronic energies; best shapes found; ±0.5 kcal/mol)

CNC(=O)C(N)F  0
C/N=C(/O)C(N)F  16
COC(=N)C(N)F  18
CN/C(O)=C(/N)F  28

---

CS/N=C(/C)S  0
CS/N=C\CS  9
CSNCC=S  18
CSN1CC1S  30
[CH2-]/[N+](=C/S)SC  53

---

C=C/C(=N\SC)C(F)=C(C)C  0
C=C/C(NSC)=C(\F)C(=C)C  9
CSN1CC=C1C(F)=C(C)C  19

---

C=CCNC(C)=O  0
CC(=N)CCC=O  7
C=CCOC(C)=N  16
CC(=N)OC1CC1  23
C=C(N)OC1CC1  34

---

CN(C)CNC(=O)CN  0
CN(C)CN/C(O)=C\N  21
C[NH+](C)C/N=C(\[O-])CN  30

---

C=C(C=C=O)N=N  0
N=N[C]CC=C=O  23
N/N=C1/CC1=C=O  25
N=NC1=C(C=O)C1  41